Substituent effects on [R]C=O with isoprene (addition), calculated (gas phase, no zero-point energy; relative to separate molecules; lowest routes found)

R = methoxy: C=CC(=C)C.COC=O → C/C=C(/C)CC(=O)OC

R,barrier / kcal/mol,reaction energy / kcal/mol
trifluoromethyl,32.8 ± 0.8,-28.5 ± 0.8
H,37.4 ± 0.3,-28.3 ± 0.3
methyl,38.8 ± 0.3,-27.4 ± 0.3
hydroxymethyl,39.2 ± 0.4,-28.4 ± 0.4
methoxy,42.7 ± 0.4,-26.3 ± 0.4